Computed barriers and reaction energies (gas phase, no zero-point energy; reactants and products apart; closed-shell steps only)

C[S:2][C:1](=O)Cc1ccc(C#N)cc1.[BrH:3] → C[SH:2].N#Cc1ccc(C[C:1](=O)[Br:3])cc1 (exchange): broken C1–S2, Br3–H4; formed C1–Br3, S2–H4; Ea = 23.4 ± 1.0 kcal/mol, energy change 7.5 ± 1.0 kcal/mol

CSC(=O)C[c:1]1cc[c:2](C#N)cc1.[BrH:3] → CSC(=O)C[C@@H:1]1C=C[C@@:2](C#N)([Br:3])C=C1 (addition): broken Br3–H4; formed C1–H4, C2–Br3; Ea = 45.7 ± 1.0 kcal/mol, energy change 21.2 ± 1.0 kcal/mol

* * *

CCCC1=NC(C)=[CH:1]C[CH2:2]1 → CCCC1=[CH:2]C[CH2:1]C(C)=N1 ([1,5] hydrogen shift): broken C2–H3; formed C1–H3; Ea = 46.0 ± 0.7 kcal/mol, energy change -0.3 ± 0.7 kcal/mol

CCCC1=NC(C)=C[CH2:1][CH2:2]1 → CCCC(/N=C(/C)C=[CH2:1])=[CH2:2] (ring opening): broken C1–C2; Ea = 50.7 ± 0.7 kcal/mol, energy change 21.3 ± 0.7 kcal/mol

CCC[C:1]1=NC(C)=[CH:2][CH2:3]C1 → CCC[C@:1]12C[C@H:3]1[CH2:2]C(C)=N2 (rearrangement): broken C3–H4; formed C1–C3, C2–H4; Ea = 63.2 ± 0.7 kcal/mol, energy change 8.8 ± 0.7 kcal/mol

CCCC1=NC([CH3:1])=[CH:2]CC1 → CCCC1=NC(=[CH2:1])[CH2:2]CC1 ([1,3] hydrogen shift): broken C1–H3; formed C2–H3; Ea = 80.1 ± 0.7 kcal/mol, energy change 1.4 ± 0.7 kcal/mol

CC1=[CH:3]CC[C:2](CC[CH3:1])=N1 → CC1=N[C@@H:2]2CC[CH2:1][C@@H:3]1CC2 (rearrangement): broken C1–H4; formed C1–C3, C2–H4; Ea = 102.8 ± 0.7 kcal/mol, energy change 70.2 ± 0.7 kcal/mol

* * *

C=C1O[CH2:1][O:2][N:3]=C1C → C=C(O[CH:1]=[O:2])C(C)=[NH:3] (rearrangement): broken C1–H4, O2–N3; formed N3–H4; Ea = 55.7 ± 2.1 kcal/mol, energy change -35.5 ± 0.6 kcal/mol

C=[C:1]1[O:2][CH2:3][O:4][N:5]=[C:6]1C → C=[C:1]=[O:2].C[C:6]#[N:5].[CH2:3]=[O:4] (fragmentation): broken C1–C6, O2–C3, O4–N5; Ea = 61.3 ± 0.6 kcal/mol, energy change -0.8 ± 0.6 kcal/mol

C=[C:1]1C(C)=N[O:4][CH2:3][O:2]1 → C=[C:1]=C(C)N=[O:4].[O:2]=[CH2:3] (retro-[4+2] cycloaddition): broken C1–O2, C3–O4; Ea = 68.3 ± 0.6 kcal/mol, energy change 56.3 ± 0.6 kcal/mol

C=C1OCO[N:1]=C1[CH3:2] → C=C1OCO[NH:1]C1=[CH2:2] ([1,3] hydrogen shift): broken C2–H3; formed N1–H3; Ea = 69.4 ± 0.6 kcal/mol, energy change 17.5 ± 0.6 kcal/mol

CC1=NOC[O:3][C:2]1=[CH2:1] → C/C(=N/OC[OH:3])[C:2]#[CH:1] (rearrangement): broken C1–H4, C2–O3; formed O3–H4; Ea = 84.8 ± 0.6 kcal/mol, energy change 25.8 ± 0.6 kcal/mol

* * *

C[CH:2]1C=C(Cl)C(=[CH2:1])SC1 → C[C:2]1=CC(Cl)=C([CH3:1])SC1 ([1,5] hydrogen shift): broken C2–H3; formed C1–H3; Ea = 65.6 ± 0.6 kcal/mol, energy change -4.7 ± 0.6 kcal/mol

C=C1C(Cl)=C[CH:3](C)[CH2:2][S:1]1 → C=C(/C(Cl)=C\[C:3](C)=[CH2:2])[SH:1] (rearrangement): broken S1–C2, C3–H4; formed S1–H4; Ea = 70.0 ± 0.6 kcal/mol, energy change 22.6 ± 0.6 kcal/mol

* * *

CC[C@H:1]1C=CS[C@:2]1(N=O)[Cl:3] → CC[c:1]1ccs[c:2]1N=O.[ClH:3] (loss of hydrogen chloride): broken C1–H4, C2–Cl3; formed Cl3–H4; Ea = 38.4 ± 2.1 kcal/mol, energy change -11.9 ± 0.7 kcal/mol

CC[C@H:1]1C=[CH:2]S[C@@:3]1(Cl)N=[O:4] → CC/[CH:1]=C/[CH:2]1S[C:3](Cl)=N[O:4]1 ([3,3] sigmatropic shift): broken C1–C3; formed C2–O4; Ea = 41.6 ± 0.7 kcal/mol, energy change -7.8 ± 0.7 kcal/mol

CC[C@H]1[CH:1]=C[S:2][C@@:3]1(Cl)N=[O:4] → CC[C@H]1[C@H:1](C=[S:2])[O:4]N=[C:3]1Cl ([3,3] sigmatropic shift): broken S2–C3; formed C1–O4; Ea = 41.9 ± 2.1 kcal/mol, energy change -10.1 ± 0.7 kcal/mol

* * *

CNC(=[C:1]=C=O)[N:2](C)[PH:3][CH3:4] → CN/C([CH:1]=C=O)=[N:2]/C.[PH:3]=[CH2:4] (fragmentation): broken N2–P3, C4–H5; formed C1–H5; Ea = 51.0 ± 0.7 kcal/mol, energy change 28.6 ± 0.7 kcal/mol

CPN(C)[C:3](=C=[C:4]=O)[NH:2][CH3:1] → CPN(C)[C:3]#C[CH:4]=O.[CH2:1]=[NH:2] (fragmentation): broken C1–H5, N2–C3; formed C4–H5; Ea = 70.5 ± 0.7 kcal/mol, energy change 45.5 ± 0.7 kcal/mol

CN[C:1](=C=[C:2]=O)[N:3](PC)[CH3:4] → CN[C:1]#C[CH:2]=O.CP[N:3]=[CH2:4] (fragmentation): broken C1–N3, C4–H5; formed C2–H5; Ea = 70.7 ± 0.7 kcal/mol, energy change 48.7 ± 0.7 kcal/mol

CNC(=C=C=O)[N:1]([CH3:2])[PH:3]C → CNC(=C=C=O)/[N:1]=[P:3]\C.[CH4:2] (loss of methane): broken N1–C2, P3–H4; formed C2–H4; Ea = 81.0 ± 2.1 kcal/mol, energy change 16.6 ± 0.7 kcal/mol

* * *

C1=[C:1]=[CH:2]OCO1.N/C=[CH:3]\C(O)=[O:4] → NC=[C:3]=C(O)[O:4][CH:2]1OCOC=[CH:1]1 (addition): broken C3–H5; formed C1–H5, C2–O4; Ea = 30.2 ± 0.9 kcal/mol, energy change -13.2 ± 0.9 kcal/mol

* * *

CS[C@:1]1([OH:2])[C@H](N)[C@@H](C)[NH:3]1 → CS[C:1]([C@H](N)[C@@H](C)[NH2:3])=[O:2] (rearrangement): broken C1–N3, O2–H4; formed N3–H4; Ea = 35.6 ± 0.6 kcal/mol, energy change -18.8 ± 0.6 kcal/mol